Calculated reactions (electronic energies, gas phase; relative to separate molecules; from a machine-learned potential)

reactant: N=C(N)[C:3](F)=[O:4].S=NC#[C:1][SH:2]
product: N=C(N)[C:3](F)([C:1](=C=[N+]=S)[S-:2])[OH:4]
bonds: broken S2–H5; formed C1–C3, H5–O4
barrier: -2 ± 2 kcal/mol

reactant: NC(C(=O)F)=[NH:2].S=NC#[C:1]S
product: N/C(=C(\[O-])F)[NH:2][C:1](S)=C=[N+]=S
bonds: formed C1–N2
barrier: 6 ± 2 kcal/mol

reactant: CC(C)/[CH:4]=[N:3]/[O:2]C(CB(O)O)=[O:1]
product: CC(C)[C:4]#[N:3].OB(O)CC([OH:1])=[O:2]
bonds: broken O2–N3, C4–H5; formed O1–H5
barrier: 35 ± 1 kcal/mol

reactant: C[CH:2](C)/C=[N:1]/OC(=O)CB(O)O
product: C[C:2](C)=C[NH:1]OC(=O)CB(O)O
bonds: broken C2–H3; formed N1–H3
barrier: 76 ± 1 kcal/mol